Loss of ethanol: 6 computed examples (gas phase, no zero-point energy; closed-shell steps only; from a machine-learned potential)

barrier in eV
CCOC(O)(CC=N)CCO | CCO.N=CCC(=O)CCO | 1.95 ± 0.03
CCOC(C)C#CN | CC=C=C=N.CCO | 2.55 ± 0.02
CCOC(C)C#CN | C=CC#CN.CCO | 2.97 ± 0.02
CCO/C(=C/OC)CN | CCO.COC=C=CN | 3.65 ± 0.03
CCOC(O)(CC=N)CCO | CCO.CCOC(=O)CC=N | 3.87 ± 0.03
C/C=C(\CC)NO | CC=C=N.CCO | 3.89 ± 0.09